[1,3] shift of a group, calculated (electronic energies, gas phase; closed-shell steps only; from a machine-learned potential)

reaction energy in eV
CN1COC(=O)C12CC[SiH2]2 | CN1COC2=C1CC[SiH2]O2 | -0.72 ± 0.03
C#C[C@H](C(=C)OC=O)[C@@H](C)Cl | C#C[C@H](C(=O)CC=O)[C@@H](C)Cl | -0.07 ± 0.03
C=C(OC1=CC1)SC#N | C=C(N=C=S)OC1=CC1 | -0.41 ± 0.03
C=C1CCC1(C)N=O | CC1=C(CN=O)CC1 | 0.11 ± 0.02
C[C@H]1C2=CSN1[C@@H](O)C2 | C[C@@H]1N2[C@@H](O)C[C@]12C=S | -0.80 ± 0.03
FC#CS[SiH]1CC1 | FC(=C=S)[SiH]1CC1 | -0.45 ± 0.02
O=C(F)[C@]12C[C@H](C=N1)S2 | O=C(F)C1=N[C@@H]2S[C@@H]2C1 | -0.99 ± 0.03
CC(F)(C=O)C(=O)F | C/C(F)=C(/F)OC=O | 0.69 ± 0.02
FC1(C#CBr)CO1 | FC1=C=C(Br)OC1 | 0.12 ± 0.02
ON(N=S)C1=CNN1Br | ON(N=S)C1=NNC1Br | -1.22 ± 0.03
C=C(OCC)C(O)O | CCO/C(=C\O)CO | 0.33 ± 0.01
C/N=N/C(S)=C=O | CN(S)N=C=C=O | 1.16 ± 0.02